Calculated barriers (electronic energies, gas phase; relative to separate molecules; closed-shell steps only)

Reactant: CC(C)OC=C=N
Product: CC(C)=[O+][CH-]C=N
Barrier: 171 ± 2 kJ/mol

Reactant: CC(C)OC=C=N
Product: C=CC.N=CC=O
Barrier: 206 ± 2 kJ/mol

Reactant: CC(C)OC=C=N
Product: C=CC.N=C=CO
Barrier: 272 ± 2 kJ/mol

Reactant: CC(C)OC=C=N
Product: C/C=[O+]/[CH-]C(C)=N
Barrier: 285 ± 2 kJ/mol

* * *

Reactant: C/C(O)=C1\COCO1
Product: C=C(O)C(C)=O.C=O
Barrier: 175 ± 1 kJ/mol

Reactant: C/C(O)=C1\COCO1
Product: C=C=C1COCO1.O
Barrier: 355 ± 1 kJ/mol

* * *

Reactant: CSC(Br)(C#N)CCS
Product: Br.CS/C(C#N)=C/CS
Barrier: 178 ± 9 kJ/mol

Reactant: CSC(Br)(C#N)CCS
Product: C=S.N=C=C(Br)CCS
Barrier: 240 ± 3 kJ/mol

Reactant: CSC(Br)(C#N)CCS
Product: CSC1(Br)CCSC1=N
Barrier: 257 ± 3 kJ/mol

Reactant: CSC(Br)(C#N)CCS
Product: CSC1(Br)[C]NSCC1
Barrier: 278 ± 3 kJ/mol

Reactant: CSC(Br)(C#N)CCS
Product: CS[C@@H](C#N)[C@@H](Br)CS
Barrier: 308 ± 3 kJ/mol

Reactant: CSC(Br)(C#N)CCS
Product: C=CC(Br)(C#N)SC.S
Barrier: 316 ± 3 kJ/mol

* * *

Reactant: CCCC1=C=C([O-])N[N+]#C1
Product: CCC/C(C#N)=C1/NC1=O
Barrier: 136 ± 9 kJ/mol

Reactant: CCCC1=C=C([O-])N[N+]#C1
Product: N#CC1=C(C(=N)O)CCC1
Barrier: 223 ± 4 kJ/mol

Reactant: CCCC1=C=C([O-])N[N+]#C1
Product: CC/C=C1\C#[N+]NC([O-])=C1
Barrier: 259 ± 9 kJ/mol

* * *

Reactant: CCC(=C=S)C(C)CN
Product: CC[C@@]1(C=S)[C@H](C)[C@@H]1N
Barrier: 147 ± 3 kJ/mol

Reactant: CCC(=C=S)C(C)CN
Product: C=C.CC(C#CS)CN
Barrier: 245 ± 3 kJ/mol

Reactant: CCC(=C=S)C(C)CN
Product: C=C(C)C(=C=S)CC.N
Barrier: 296 ± 3 kJ/mol

Reactant: CCC(=C=S)C(C)CN
Product: C=N.CCC(=C=S)CC
Barrier: 445 ± 3 kJ/mol

* * *

Reactant: O=C1NN=C1F.O=CC1=C(Cl)C1
Product: O=C=C1C[C@@]1(Cl)O[C@@H]1NN=C1F
Barrier: 187 ± 4 kJ/mol